Calculated reaction path (gas phase, no zero-point energy; ±2 kcal/mol)

C=C1NC(SC)C1=C → C=C([NH-])C(=C)/C=[S+]/C (ring opening)

Start (Å)
C -2.7 -0.6 0.8
C -1.5 -0.6 0.4
N -0.2 -0.6 1.1
C 0.5 -0.3 -0.2
S 1.2 1.4 -0.4
C 2.7 1.2 0.6
C -0.8 -0.4 -0.9
C -1.2 -0.4 -2.2
H -3.5 -0.6 0.1
H -2.9 -0.7 1.9
H -0.1 -0.0 1.8
H 1.3 -1.0 -0.4
H 2.5 1.0 1.6
H 3.3 0.4 0.2
H 3.2 2.1 0.5
H -0.4 -0.3 -3.0
H -2.2 -0.5 -2.5

Saddle point (Å), 41.0 kcal/mol above the start
C -2.8 -0.9 0.7
C -1.5 -0.7 0.6
N -0.6 -0.8 1.6
C 0.6 0.0 -0.1
S 1.4 1.4 -0.7
C 3.1 1.2 -0.1
C -0.7 -0.3 -0.6
C -1.2 -0.0 -1.8
H -3.4 -0.9 -0.2
H -3.3 -1.0 1.7
H -1.0 -0.6 2.5
H 1.2 -0.7 0.3
H 3.1 1.1 1.0
H 3.5 0.3 -0.6
H 3.7 2.0 -0.4
H -0.6 0.4 -2.6
H -2.2 -0.2 -2.0

Product (Å), 28.0 kcal/mol from the start
C -2.8 -1.1 0.6
C -1.4 -0.8 0.7
N -0.7 -1.2 1.7
C 0.7 0.3 -0.1
S 1.6 1.2 -1.2
C 3.2 1.1 -0.4
C -0.7 0.0 -0.3
C -1.4 0.5 -1.4
H -3.4 -0.8 -0.3
H -3.2 -1.7 1.4
H -1.3 -1.7 2.4
H 1.1 -0.1 0.8
H 3.2 1.5 0.6
H 3.5 0.0 -0.3
H 3.9 1.6 -1.0
H -0.9 1.1 -2.2
H -2.4 0.3 -1.6

Bond lengths, start to saddle to product (Å; atoms in order): N3-C4 1.49, 2.27, 2.70